Calculated reaction path (electronic energies, gas phase; ±3 kJ/mol)

CC(Cl)/C(C#N)=C1/CN1 → C/C=C(/C#N)C1=NC1.Cl (loss of hydrogen chloride)

Start (Å)
C 1.095 -0.833 -1.624
C -0.002 -1.293 -0.685
Cl 0.722 -2.299 0.630
C -0.776 -0.153 -0.077
C -2.187 -0.100 -0.281
N -3.329 -0.090 -0.479
C -0.183 0.798 0.643
C -0.189 1.913 1.560
N 1.050 1.179 1.129
H 1.633 -1.687 -2.028
H 1.796 -0.186 -1.101
H 0.648 -0.272 -2.445
H -0.692 -1.960 -1.195
H -0.241 2.928 1.197
H -0.576 1.734 2.554
H 1.445 0.542 1.812

Saddle point (Å), 130 kJ/mol above the start
C 1.209 -0.784 -1.565
C -0.136 -0.958 -0.959
Cl 1.069 -1.810 1.278
C -0.898 0.052 -0.398
C -2.323 -0.039 -0.325
N -3.479 -0.095 -0.285
C -0.253 1.000 0.401
C -0.234 1.773 1.626
N 0.906 1.016 0.983
H 1.804 -1.681 -1.443
H 1.748 0.071 -1.172
H 1.039 -0.624 -2.636
H -0.670 -1.859 -1.238
H -0.116 2.845 1.603
H -0.698 1.335 2.501
H 1.246 -0.018 1.240

Product (Å), 29 kJ/mol from the start
C 0.881 -1.109 -1.423
C -0.556 -0.732 -1.396
Cl 3.364 -1.106 1.526
C -1.130 0.086 -0.491
C -2.530 0.392 -0.570
N -3.659 0.647 -0.625
C -0.404 0.713 0.593
C -0.362 1.659 1.687
N 0.716 0.691 1.173
H 1.013 -2.098 -0.981
H 1.503 -0.415 -0.866
H 1.231 -1.168 -2.452
H -1.202 -1.144 -2.162
H -0.187 2.707 1.490
H -0.807 1.407 2.640
H 2.341 -0.312 1.470

Bond lengths, start to saddle to product (Å; atoms in order): C2–Cl3 1.81, 2.68, 4.90; N9–H16 1.01, 1.12, 1.93; Cl3–H16 3.16, 1.80, 1.30


C=N[C@](O)([C@@H](C)F)N(C)N → C=N.CC(F)C(=O)N(C)N

Start (Å)
C 0.972 -1.537 1.747
N 0.796 -0.283 1.673
C 0.109 0.239 0.492
O 0.307 1.644 0.504
C -1.399 0.006 0.719
C -2.388 0.798 -0.100
F -1.664 -1.352 0.573
N 0.639 -0.369 -0.707
C 2.059 -0.084 -0.903
N -0.114 0.040 -1.843
H 1.448 -1.932 2.638
H 0.675 -2.224 0.958
H 0.825 1.825 1.293
H -1.543 0.237 1.777
H -3.376 0.675 0.341
H -2.122 1.852 -0.075
H -2.397 0.456 -1.126
H 2.407 -0.681 -1.744
H 2.231 0.975 -1.119
H 2.632 -0.357 -0.022
H 0.244 0.930 -2.186
H 0.040 -0.653 -2.563

Saddle point (Å), 169 kJ/mol above the start
C 1.023 -1.477 1.952
N 0.779 -0.279 1.637
C 0.072 0.305 0.403
O 0.430 1.577 0.669
C -1.426 0.053 0.622
C -2.378 0.895 -0.187
F -1.707 -1.305 0.455
N 0.645 -0.365 -0.757
C 2.019 0.069 -0.995
N -0.163 -0.135 -1.905
H 1.585 -1.698 2.850
H 0.658 -2.268 1.306
H 0.975 0.874 1.782
H -1.581 0.267 1.682
H -3.377 0.816 0.238
H -2.051 1.933 -0.133
H -2.389 0.570 -1.220
H 2.425 -0.533 -1.806
H 2.069 1.130 -1.254
H 2.629 -0.089 -0.108
H 0.108 0.743 -2.344
H 0.034 -0.880 -2.560

Product (Å), -28 kJ/mol from the start
C 0.735 -2.646 1.030
N 1.726 -2.222 0.356
C -0.083 1.126 0.559
O 0.387 1.948 1.335
C -1.498 0.614 0.828
C -2.527 1.111 -0.157
F -1.548 -0.777 0.891
N 0.587 0.702 -0.540
C 1.958 1.102 -0.771
N 0.032 -0.284 -1.369
H 0.737 -2.768 2.112
H -0.182 -2.890 0.508
H 2.513 -2.018 0.969
H -1.712 0.973 1.832
H -3.523 0.830 0.181
H -2.476 2.198 -0.221
H -2.344 0.680 -1.136
H 2.601 0.222 -0.753
H 2.047 1.585 -1.744
H 2.247 1.798 0.008
H 0.102 0.039 -2.327
H 0.603 -1.121 -1.265

Bond lengths, start to saddle to product (Å; atoms in order): N2–C3 1.46, 1.54, 3.81; O4–H13 0.96, 1.43, 4.51; N2–H13 2.14, 1.18, 1.02